Computed reactions and their energies (gas phase, no zero-point energy; products apart; closed-shell steps only; from a machine-learned potential, ±0.6 kcal/mol)

C=CC#COC#CC(=C)C

| product | reaction energy (kcal/mol) | kind |
|---|---|---|
| C=CC1=[C-][O+]=C=C=C(C)C1 | 30.9 | ring closure (ring of 7) |

* * *

OC1(O)CC(Br)C=N1

| product | reaction energy (kcal/mol) | kind |
|---|---|---|
| O.O=C1CC(Br)C=N1 | 7.2 | loss of water |
| N=CC(Br)CC(=O)O | -6.7 |  |
| O.OC1=NC=C(Br)C1 | 13.0 | loss of water |
| C=CC(Br)N=C(O)O | 7.9 |  |
| CC(Br)/C=N\C(=O)O | -4.9 |  |

* * *

CCC1=CNCN(O)C1

| product | reaction energy (kcal/mol) | kind |
|---|---|---|
| CCC1=CNCN=C1.O | -26.6 | loss of water |
| CCC1=CNC=NC1.O | -32.6 | loss of water |
| CC/C(C)=C/NCN=O | 20.8 |  |

* * *

C=C(/N=N/CCN)OCCC

| product | reaction energy (kcal/mol) | kind |
|---|---|---|
| C=CC.CC(=O)/N=N/CCN | 4.2 | loss of propene |